Calculated reaction energies (gas phase, electronic energies; reactants and products apart; closed-shell steps only)

# CC1(N)C=N1
1. CC(=N)C=N; ΔE = -27.5 ± 0.3 kcal/mol
2. [CH]/N=C(/C)N; ΔE = 11.6 ± 0.3 kcal/mol  (ring opening)
3. C=C(N)C=N; ΔE = -23.8 ± 0.4 kcal/mol
4. C.N=C1C=N1; ΔE = 25.9 ± 0.3 kcal/mol  (loss of methane)

* * *

# NNC1(N)OCO1
1. C=O.NNC(N)=O; ΔE = -15.3 ± 0.5 kcal/mol  (retro-[2+2] cycloaddition)

* * *

# C=CCC(N)N(C)N
1. C[C@H]1C[C@H](N)N(C)N1; ΔE = -15.5 ± 0.6 kcal/mol
2. C=CC.CN(N)C=N; ΔE = 12.8 ± 0.6 kcal/mol  (loss of propene)
3. C=CCC(N)N=C.N; ΔE = -8.2 ± 0.6 kcal/mol  (loss of ammonia)
4. C=CC[C-](N)N(C)[NH3+]; ΔE = 70.6 ± 0.6 kcal/mol  ([1,3] hydrogen shift)
5. CN(N)C1CCCN1; ΔE = -9.1 ± 0.6 kcal/mol

* * *

# COCN(Cl)CC(C)OO
1. CO[C@H](Cl)NC[C@@H](C)OO; ΔE = -32.2 ± 0.7 kcal/mol
2. CO/C=N\CC(C)OO.Cl; ΔE = -20.4 ± 0.7 kcal/mol  (loss of hydrogen chloride)
3. COC/N=C/C(C)OO.Cl; ΔE = -10.8 ± 0.7 kcal/mol  (loss of hydrogen chloride)

* * *

# CN[SiH](C)N.CSC(N)C#N
1. CN[Si@](C)(N)/N=C/[C@@H](N)SC; ΔE = -28.7 ± 0.8 kcal/mol  (addition)

* * *

# CNN=C1CC1.O=C1N=CCN1
1. CNN1C2CNC(=N2)OC12CC2; ΔE = 48.0 ± 0.9 kcal/mol  ([4+2] cycloaddition)

* * *

# N#CNC1CCO1
1. N#C/N=C/CCO; ΔE = -9.3 ± 0.5 kcal/mol
2. N#C/N=C\CCO; ΔE = -7.3 ± 0.5 kcal/mol
3. C1=COC1.N=C=N; ΔE = 33.3 ± 0.5 kcal/mol
4. C=C.N#CNC=O; ΔE = -0.3 ± 0.5 kcal/mol  (retro-[2+2] cycloaddition)
5. C=CNC#N.C=O; ΔE = 14.5 ± 0.5 kcal/mol  (retro-[2+2] cycloaddition)
6. N=C=NCCC=O; ΔE = -11.3 ± 0.5 kcal/mol
7. CCO/C=N/C#N; ΔE = -15.0 ± 0.5 kcal/mol

* * *

# C=C=C(O)CP.S=C1CCC1S
1. C=C(C(=O)CP)[C@]1(S)CC[C@H]1S; ΔE = -48.5 ± 0.9 kcal/mol  (addition)